Calculated reaction energies (gas phase, electronic energies; relative to separate molecules; products apart, ions in contact; closed-shell steps only; from a machine-learned potential, ±0.6 kcal/mol)

From FC1(S)OC1=S.SC1=CC1
→ FC1(S)OC12S[SH+][C-]1CC12: ΔE = -11.9 kcal/mol  ([3+2] cycloaddition)
→ F[C@@]1(S)O[C@@H]1S[C@@H]1C=C1S: ΔE = -22.2 kcal/mol  (addition)
→ F[C@@]1(S)O[C@@H]1SC1(S)C=C1: ΔE = -19.3 kcal/mol  (addition)

From COC/N=C(\[O-])F
→ C=NC([O-])(F)OC: ΔE = 17.3 kcal/mol  ([1,3] shift of a group)
→ C=NC([O-])F.C=O: ΔE = 33.3 kcal/mol  (loss of formaldehyde)
→ F.[O-]C1=NCOC1: ΔE = -15.3 kcal/mol  (loss of hydrogen fluoride)

From C=CC(S)C=C.CC(=N)SN
→ C=CC(S)CCNC(=C)SN: ΔE = -11.5 kcal/mol  (addition)
→ C=CC(S)CCNSC(C)=N: ΔE = -19.3 kcal/mol  (addition)
→ C=C[C@@H](S)[C@H](C)NSC(C)=N: ΔE = -20.6 kcal/mol  (addition)

From CC1(CC(N)=S)CCC1
→ CC1(CC(=N)S)CCC1: ΔE = 11.5 kcal/mol  ([1,3] hydrogen shift)
→ C=C(N)S.C=C1CCC1: ΔE = 43.6 kcal/mol
→ CC1(/C=C(\[NH3+])[S-])CCC1: ΔE = 39.5 kcal/mol  ([1,3] hydrogen shift)
→ CCC/C(C)=C\C(N)=S: ΔE = -5.1 kcal/mol
→ CC1(C)CCC1.N=C=S: ΔE = 16.3 kcal/mol

From C[C@@H]1N[C@@H]1OC#CCO
→ CC1C=N1.O=C=CCO: ΔE = -6.9 kcal/mol
→ CC(C=N)C(=C=O)CO: ΔE = -53.5 kcal/mol
→ C[C@@H]1N[C@@H]1C(=C=O)CO: ΔE = -40.3 kcal/mol  ([1,3] shift of a group)
→ C[C@@H]1N[C@@H]1O/C=C1\CO1: ΔE = 0.7 kcal/mol

From CCSC(C)C(C)(C)N
→ CCSC(C)=C(C)C.N: ΔE = 13.6 kcal/mol  (loss of ammonia)
→ CCNC(C)(C)C(C)S: ΔE = 6.6 kcal/mol
→ CC(C)=N.C[CH-][SH+]CC: ΔE = 74.2 kcal/mol
→ C=C.CC(S)C(C)(C)N: ΔE = 24.7 kcal/mol  (loss of ethylene)
→ CC(C)=N.CCSCC: ΔE = 16.1 kcal/mol